Calculated reaction energies (electronic energies, gas phase; reactants and products apart; closed-shell steps only; from a machine-learned potential, ±3 kJ/mol)

{
  "reactant": "C=C(CC)CC(=N)SC",
  "reactions_kj_mol": [
    {
      "product": "C=C(C)CC.CSC#N",
      "reaction_energy": 61
    },
    {
      "product": "C=C(/C=C(\\N)SC)CC",
      "reaction_energy": 28,
      "type": "[1,3] hydrogen shift"
    },
    {
      "product": "C/C=C1\\CNC(SC)C1",
      "reaction_energy": 9
    },
    {
      "product": "C/C=C1/CNC(SC)C1",
      "reaction_energy": 9
    },
    {
      "product": "CCC1CN=C(SC)C1",
      "reaction_energy": -54
    },
    {
      "product": "CCC1(C)CSC(=N)C1",
      "reaction_energy": -82
    },
    {
      "product": "CCC1CCSC(=N)C1",
      "reaction_energy": -69
    }
  ]
}

* * *

{
  "reactant": "C=C=C=C1OCCCC1N",
  "reactions_kj_mol": [
    {
      "product": "C=CC#COCCCC=N",
      "reaction_energy": 76
    },
    {
      "product": "C=C=C1CCCC(N)C1=O",
      "reaction_energy": -126,
      "type": "[1,3] shift of a group"
    },
    {
      "product": "C=C1C=C2OCCCC2N1",
      "reaction_energy": -168
    },
    {
      "product": "CC1=C=C2OCCCC2N1",
      "reaction_energy": 12
    },
    {
      "product": "C=C=C=C(C=N)OCCC",
      "reaction_energy": 47
    }
  ]
}

* * *

{
  "reactant": "C=CC#CN(C)NC",
  "reactions_kj_mol": [
    {
      "product": "C=CC=C=NC.C=N",
      "reaction_energy": -71
    },
    {
      "product": "C=C/C=[C-]/[N+](C)=N\\C",
      "reaction_energy": 36,
      "type": "[1,4] hydrogen shift"
    },
    {
      "product": "CC=C=[C-]/[N+](C)=N/C",
      "reaction_energy": 100,
      "type": "[1,6] hydrogen shift"
    },
    {
      "product": "C=C=C=[C-]N(C)[NH2+]C",
      "reaction_energy": 249,
      "type": "[1,5] hydrogen shift"
    },
    {
      "product": "C=CC#CN=C.CN",
      "reaction_energy": -13,
      "type": "loss of methylamine"
    }
  ]
}

* * *

{
  "reactant": "COC[SH+]Cc1ccco1",
  "reactions_kj_mol": [
    {
      "product": "COCSCC1C=CC=[O+]1",
      "reaction_energy": 2,
      "type": "[1,3] hydrogen shift"
    },
    {
      "product": "COC[SH+]/C=C\\C=C/C=O",
      "reaction_energy": 99
    }
  ]
}

* * *

{
  "reactant": "C/N=C1N=CC/1=N\\F",
  "reactions_kj_mol": [
    {
      "product": "C=NC1=NC=C1NF",
      "reaction_energy": 160,
      "type": "[1,7] hydrogen shift"
    }
  ]
}

* * *

{
  "reactant": "NC(=O)B1NO1.NCC1C=C1",
  "reactions_kj_mol": [
    {
      "product": "N=C(O[C@@H]1C[C@H]1CN)B1NO1",
      "reaction_energy": -130,
      "type": "addition"
    }
  ]
}